Loss of chloromethane, calculated reaction energy (gas phase, no zero-point energy; products apart; closed-shell steps only; from a machine-learned potential, ±0.6 kcal/mol)

(reaction energy; kcal/mol)
- N/C=C/[O+]=[Si-]\CCl → CCl.[NH2+]=CC1=[Si-]O1: 27
- CO[C@](C)(Cl)[C@H](C)CN → CC(=O)C(C)CN.CCl: 2
- C/C(=C/C(S)CCl)NCO → CC(/C=C\S)=N\CO.CCl: 19
- B/C(CC)=C(\Cl)SC → BC(=C=S)CC.CCl: 14
- CC[Si](C)(CC)C(N)(Br)CCl → CC[Si](C)(CC)C(=N)Br.CCl: 18
- CC[C@]1([C@@H](N)CCl)CN1 → CCC1(C=N)CN1.CCl: 19
- FC(F)COCOCCl → CCl.O=COCC(F)F: -11
- C=C(C)COCOCCl → C=C(C)COC=O.CCl: -10
- COCOCCl → CCl.COC=O: -9